Loss of hydrogen sulfide, calculated (gas phase, no zero-point energy; products apart; closed-shell steps only)

(reaction energy, barrier; kJ/mol)
- C/C(=C(\O)S)C(C)(C)S → CC(C)=C(C)C(O)=S.S: 3 ± 3, 88 ± 3
- BCC(O)(S)OC → BCC(=O)OC.S: -37 ± 2, 139 ± 2
- N[C@H](S)O[C@H]1N=NCN1 → N=COC1N=NCN1.S: 38 ± 3, 144 ± 3
- C/C(=C(\O)S)C(C)(C)S → CC(C)=C(C)C(=O)S.S: -7 ± 3, 177 ± 3
- C=C(C)CC(N)S → C=C(C)CC=N.S: 70 ± 2, 180 ± 2
- BNC(C)(S)/C(C)=C/OC → B/N=C(C)\C(C)=C\OC.S: 64 ± 3, 193 ± 3
- O=CC1=C(F)CN1S → O=CC1=NC=C1F.S: 148 ± 2, 251 ± 9
- N=C1CC(S)CNN1 → N=C1C=CCNN1.S: 73 ± 2, 300 ± 2
- C[C@@H](CS)[C@H](C)OP → C=C(C)C(C)OP.S: 90 ± 2, 319 ± 2
- C/C=C(\F)CC(CS)ON → C=C(C/C(F)=C/C)ON.S: 80 ± 3, 322 ± 3